Lowest calculated barriers found (gas phase, no zero-point energy; products apart; machine-learned potential)

# CSC(C)S

| product | barrier (eV) | reaction energy (eV) |
|---|---|---|
| CC=S.CS | 1.76 ± 0.02 | 0.95 ± 0.02 |
| C=CSC.S | 2.64 ± 0.02 | 0.89 ± 0.02 |
| C=CS.CS | 2.86 ± 0.09 | 1.07 ± 0.02 |
| CC(C)SS | 3.48 ± 0.02 | -0.31 ± 0.02 |

# C[C@H]1O[C@H](N)SS1

| product | barrier (eV) | reaction energy (eV) |
|---|---|---|
| CC=S=S.NC=O | 1.14 ± 0.02 | 0.62 ± 0.02 |
| CC(OC=N)SS | 1.28 ± 0.02 | 0.23 ± 0.02 |
| C=COC(N)SS | 2.32 ± 0.03 | 0.84 ± 0.02 |
| CC1OS1.NC=S | 3.24 ± 0.09 | 1.83 ± 0.02 |